Calculated start, saddle point and product (electronic energies, gas phase; machine-learned potential, ±1.3 kJ/mol)

CC[C@H]1[C@@H]2O[C@]12O → CC/C=C\C(=O)O

15
reactant, positions in Å
C -1.0 1.0 -1.0
C -1.2 0.4 0.4
C -0.2 -0.6 0.9
C 0.6 -1.4 -0.2
O 1.7 -1.7 0.8
C 1.3 -0.4 0.6
O 2.0 0.7 0.4
H -1.7 1.7 -1.2
H -0.0 1.5 -1.0
H -1.0 0.2 -1.7
H -2.2 -0.1 0.5
H -1.2 1.2 1.2
H -0.4 -1.1 1.8
H 0.5 -1.8 -1.2
H 2.7 0.5 -0.2

15
transition state, 56 kJ/mol above the reactant
C -0.9 1.2 -0.9
C -1.1 0.5 0.4
C -0.3 -0.8 0.6
C 0.4 -1.4 -0.5
O 1.9 -1.7 0.8
C 1.3 -0.6 0.4
O 1.8 0.6 0.4
H -1.6 2.1 -1.0
H 0.1 1.5 -1.1
H -1.2 0.5 -1.7
H -2.1 0.2 0.6
H -0.9 1.2 1.2
H -0.6 -1.4 1.5
H 0.4 -2.3 -0.9
H 2.8 0.5 0.3

15
product, -333 kJ/mol relative to the reactant
C -1.2 1.2 -1.0
C -1.1 0.5 0.4
C -0.7 -0.9 0.2
C 0.6 -1.5 0.2
O 2.9 -1.4 0.5
C 1.9 -0.8 0.5
O 1.8 0.5 0.6
H -1.6 2.2 -0.9
H -0.3 1.2 -1.5
H -1.9 0.6 -1.6
H -2.0 0.6 0.9
H -0.3 1.1 1.0
H -1.5 -1.6 0.0
H 0.7 -2.5 0.1
H 2.7 0.8 0.7

Bond lengths, start to saddle to product (Å; atoms in order): C3–C6 1.49, 1.56, 2.54; C4–O5 1.49, 1.98, 2.36